Calculated barriers (gas phase, electronic energies; relative to separate molecules)

Start: C=CO.O=S(=O)(Cl)CO

| product | barrier (kcal/mol) | kind |
|---|---|---|
| O=S(=O)(CO)CC(O)Cl | 39 ± 1 |  |
| O=CCS(=O)(O)(Cl)CO | 41 ± 1 | addition |
| CC(O)OS(=O)(Cl)=CO | 47 ± 1 | addition |
| C=COS(=O)(O)(Cl)CO | 48 ± 1 | addition |
| O=S1(Cl)(CO)CC(O)O1 | 53 ± 1 | [2+2] cycloaddition |
| O=S(Cl)(=CO)OCCO | 65 ± 1 | addition |

Start: C=CO.CC#CCS(=O)(=O)Cl

| product | barrier (kcal/mol) | kind |
|---|---|---|
| C/C=C(/CC=O)CS(=O)(=O)Cl | 29 ± 1 | addition |
| C=C=C(CS(=O)(=O)Cl)C(C)O | 37 ± 1 | addition |
| C=C=C(C)C(O)COS(=O)Cl | 51 ± 1 |  |

Start: C=CO.O=S(=O)(Cl)CC1CC1

| product | barrier (kcal/mol) | kind |
|---|---|---|
| O=CCS(=O)(O)(Cl)CC1CC1 | 43 ± 1 | addition |
| C=COS(=O)(O)(Cl)CC1CC1 | 46 ± 1 | addition |
| CC(O)OS(=O)(Cl)=CC1CC1 | 47 ± 1 | addition |
| CC=O.Cl.O=S(=O)=CC1CC1 | 51 ± 1 | loss of hydrogen chloride |
| O=S(=O)(Cl)C[C@H]1CC[C@@H](O)C1 | 70 ± 2 |  |
| C=C(O)S(=O)(O)(Cl)CC1CC1 | 79 ± 1 | addition |

Start: C=CO.CS(=O)(=O)Cl

| product | barrier (kcal/mol) | kind |
|---|---|---|
| C=COS(C)(=O)(O)Cl | 42 ± 1 | addition |
| CS(=O)(O)(Cl)CC=O | 42 ± 1 | addition |
| CS(=O)(=[OH+])CC=O.[Cl-] | 45 ± 1 |  |
| CS1(=O)(Cl)CC(O)O1 | 49 ± 1 | [2+2] cycloaddition |
| C=S(=O)(Cl)OC(C)O | 49 ± 1 | addition |
| CS(=O)(=O)CC(O)Cl | 50 ± 1 |  |
| C=S(=O)(Cl)OCCO | 70 ± 1 | addition |

Start: C=CO.O=C(O)CS(=O)(=O)Cl

| product | barrier (kcal/mol) | kind |
|---|---|---|
| O=CCS(=O)(O)(Cl)CC(=O)O | 42 ± 1 | addition |
| C=COS(=O)(O)(Cl)CC(=O)O | 44 ± 1 | addition |
| O=C(O)C=S(=O)(Cl)OCCO | 60 ± 1 | addition |
| Cl.O=C(O)CS(=O)(=O)/C=C\O | 61 ± 1 |  |

Start: C=C(C)CS(=O)(=O)Cl.O

| product | barrier (kcal/mol) | kind |
|---|---|---|
| C=C(C)CS(=O)(O)(O)Cl | 51 ± 1 | addition |
| CC(C)(O)CS(=O)(=O)Cl | 56 ± 1 | addition |
| CC(CO)CS(=O)(=O)Cl | 59 ± 1 | addition |

Start: N#CCCS(=O)(=O)Cl.O

| product | barrier (kcal/mol) | kind |
|---|---|---|
| Cl.N#CCCS(=O)(=O)O | 45 ± 1 |  |
| N#CCCS(=O)(O)(O)Cl | 46 ± 1 | addition |
| N=C(O)CCS(=O)(=O)Cl | 55 ± 1 | addition |

Start: C#CCCS(=O)(=O)Cl.O

| product | barrier (kcal/mol) | kind |
|---|---|---|
| C#CCCS(=O)(O)(O)Cl | 45 ± 1 | addition |
| C=C(O)CCS(=O)(=O)Cl | 50 ± 1 | addition |
| O=S(=O)(Cl)CC/C=C/O | 55 ± 1 | addition |
| C#CCCS(=O)(=O)O.Cl | 57 ± 1 |  |